Calculated barriers (electronic energies, gas phase; closed-shell steps only)

{
 "reactant": "CO[C]Cc1ccc(F)cc1",
 "reactions_kj_mol": [
  {
   "product": "Fc1ccc(CC2CO2)cc1",
   "barrier": 163,
   "error": 3
  }
 ]
}
{
 "reactant": "C[C@@H]1CO[C@H](C)OC1",
 "reactions_kj_mol": [
  {
   "product": "C=COCC(C)CO",
   "barrier": 297,
   "error": 1
  },
  {
   "product": "C=C(C)COC(C)O",
   "barrier": 350,
   "error": 1
  },
  {
   "product": "CC(=O)OCC(C)C",
   "barrier": 384,
   "error": 9
  }
 ]
}
{
 "reactant": "CC1=C(C)C(=C=O)C1",
 "reactions_kj_mol": [
  {
   "product": "C=C(C)C(C)=C=C=O",
   "barrier": 160,
   "error": 2,
   "type": "ring opening"
  },
  {
   "product": "C=C=C(C)CC#CO",
   "barrier": 284,
   "error": 1
  },
  {
   "product": "CC1=C(C)C(C=O)=C1",
   "barrier": 297,
   "error": 2,
   "type": "[1,3] hydrogen shift"
  },
  {
   "product": "C[C@]12C[C@H]1CC2=C=O",
   "barrier": 305,
   "error": 1
  }
 ]
}
{
 "reactant": "CCC(O)/C(F)=C/SNS",
 "reactions_kj_mol": [
  {
   "product": "CC[C@H](O)[C@@H](F)/C=[S+]\\N[S-]",
   "barrier": 114,
   "error": 3,
   "type": "[1,5] hydrogen shift"
  },
  {
   "product": "CCC(O)/C(F)=C/[SH+]N[S-]",
   "barrier": 195,
   "error": 3,
   "type": "[1,3] hydrogen shift"
  },
  {
   "product": "CC/C(O)=C(\\F)C=S.NS",
   "barrier": 269,
   "error": 3
  },
  {
   "product": "CC[C@H](O)[C@@H](F)C=S=NS",
   "barrier": 308,
   "error": 3,
   "type": "[1,4] hydrogen shift"
  },
  {
   "product": "C/C=C\\C(F)=C\\SNS.O",
   "barrier": 324,
   "error": 3,
   "type": "loss of water"
  }
 ]
}